Isomers, calculated energies in kcal/mol (gas phase, electronic energies; best shapes found; from a machine-learned potential, ±0.7 kcal/mol)

C=C1CSC(OC#N)C1 < C=C(C)CC(=S)OC#N < C=C1CC(S)(OC#N)C1
0, 10, 22

F[C@]1(Cl)CC[C@H]2CC[C@@H]1O2 < O[C@H]1CCC=CC[C@]1(F)Cl < O[C@H]1CC=CCC[C@]1(F)Cl < O[C@@H]1CC=C[C@@](F)(Cl)CC1
0, 11, 13, 14